Calculated barriers (gas phase, electronic energies; machine-learned potential)

CC1(SS)CO1

| product | barrier (kcal/mol) |
|---|---|
| CC1([SH]=S)CO1 | 45 ± 1 |
| CC(C=O)SS | 50 ± 1 |
| CC(=O)CSS | 56 ± 2 |
| COC(C)=S=S | 57 ± 1 |
| C=C(CO)SS | 57 ± 1 |
| CC1(S)COS1 | 58 ± 1 |


C=C1OCS[C@H]1[C@@H](N)Cl

| product | barrier (kcal/mol) |
|---|---|
| C=C1OCSC1C=N.Cl | 27 ± 1 |
| CC1=CSCO1.N=CCl | 53 ± 1 |
| C=C1OCS/C1=C\N.Cl | 66 ± 1 |
| C/C(=C\C(N)Cl)OC=S | 74 ± 2 |
| C=C(CC(=N)Cl)OCS | 84 ± 1 |


COCC(C=[N+](C)C)C1CCC1

| product | barrier (kcal/mol) |
|---|---|
| C=[O+]CC(CN(C)C)C1CCC1 | 52 ± 1 |


NC1NO/C1=C\O

| product | barrier (kcal/mol) |
|---|---|
| N[C@H]1N[C@@H](O)C1=O | 24 ± 2 |
| N=C/C(=C/O)ON | 40 ± 1 |
| N.O/C=C1/C=NO1 | 56 ± 1 |
| N.O=CC1=CNO1 | 63 ± 1 |


OC1=C=CCNC1

| product | barrier (kcal/mol) |
|---|---|
| O=C1C=CCNC1 | 25 ± 1 |
| C=CC#CO.C=N | 47 ± 1 |
| C#CC(=C)O.C=N | 47 ± 1 |
| OC12C=CCN1C2 | 79 ± 1 |


CC1=C(CN)NC1C

| product | barrier (kcal/mol) |
|---|---|
| C/C=C(\C)C(=N)CN | 30 ± 1 |
| C=C1NC(C)C1=C.N | 59 ± 1 |
| C[C@H]1N[C@]2(CN2)[C@@H]1C | 69 ± 1 |